Computed reactant, transition state and product (gas phase, electronic energies; machine-learned potential, ±0.8 kcal/mol)

CC[C@H]1C(=O)C[C@@]1(Cl)CC=O → C=C=O.CC/C=C(/Cl)CC=O (retro-[2+2] cycloaddition)

Start (Å)
C 1.1 2.4 0.4
C 1.3 1.0 0.9
C 1.1 -0.1 -0.2
C 1.3 -1.6 0.1
O 1.9 -2.2 0.9
C 0.1 -2.0 -0.8
C -0.3 -0.5 -0.7
Cl -0.7 0.2 -2.3
C -1.5 -0.2 0.2
C -2.8 -0.7 -0.3
O -3.8 -0.1 -0.1
H 1.2 3.1 1.2
H 1.8 2.6 -0.4
H 0.0 2.5 -0.0
H 0.6 0.8 1.7
H 2.3 0.9 1.3
H 1.7 0.1 -1.1
H 0.5 -2.2 -1.8
H -0.6 -2.7 -0.4
H -1.2 -0.7 1.2
H -1.6 0.9 0.4
H -2.8 -1.7 -0.8

Saddle point (Å), 49.0 kcal/mol above the start
C 1.5 2.3 0.5
C 1.4 0.8 0.8
C 0.8 0.1 -0.4
C 0.6 -1.6 0.0
O 0.6 -1.8 1.2
C 0.3 -2.3 -1.1
C -0.6 0.2 -0.7
Cl -1.1 0.4 -2.3
C -1.6 0.2 0.3
C -2.7 -0.8 0.0
O -3.9 -0.5 0.1
H 2.0 2.8 1.3
H 2.2 2.5 -0.4
H 0.6 2.7 0.3
H 0.8 0.6 1.7
H 2.4 0.3 1.0
H 1.4 0.1 -1.3
H 0.4 -1.9 -2.1
H 0.4 -3.4 -1.0
H -1.2 -0.1 1.3
H -2.1 1.2 0.4
H -2.4 -1.8 -0.2

Product (Å), 21.5 kcal/mol from the start
C 1.8 2.3 0.8
C 1.3 0.9 0.6
C 0.7 0.6 -0.7
C 0.4 -2.5 0.2
O 0.3 -2.1 1.3
C 0.4 -3.0 -1.0
C -0.7 0.5 -0.9
Cl -1.2 0.3 -2.5
C -1.8 0.6 0.1
C -2.7 -0.6 0.1
O -3.9 -0.6 0.3
H 2.4 2.5 1.7
H 2.5 2.6 -0.1
H 1.0 3.0 0.7
H 0.7 0.6 1.5
H 2.2 0.2 0.7
H 1.3 0.6 -1.5
H 0.3 -2.3 -1.8
H 0.5 -4.0 -1.2
H -1.3 0.6 1.1
H -2.4 1.5 -0.0
H -2.2 -1.6 -0.1

Bond lengths, start to saddle to product (Å; atoms in order): C3–C4 1.53, 1.71, 3.28; C6–C7 1.55, 2.70, 3.64